Calculated reactions (electronic energies, gas phase; relative to separate molecules; products apart, ions in contact; closed-shell steps only)

N#Cc1ccc(CC(=[O:1])[O:2][O:3][CH3:4])cc1 → N#Cc1ccc(CC([OH:1])=[O:2])cc1.[O:3]=[CH2:4] (loss of formaldehyde): broken O2–O3, C4–H5; formed O1–H5; energy change -49 ± 1 kcal/mol   barrier 36 ± 1 kcal/mol

CS[C:1](CCC#N)=[O:2].C[BH2:3] → CS[CH:1](CCC#N)[O:2][BH:3]C (addition): broken B3–H4; formed C1–H4, O2–B3; energy change -46 ± 1 kcal/mol   barrier 3 ± 1 kcal/mol

CSC(=O)CC[C:1]#[N:2].C[BH2:3] → CSC(=O)CC[CH:1]=[N:2][BH:3]C (addition): broken B3–H4; formed C1–H4, N2–B3; energy change -38 ± 1 kcal/mol   barrier 5 ± 1 kcal/mol

CSC(CC[C:2]#[N:3])=[O:1].C[BH2:4] → C/[S+]=C1/CC[C:2](=[NH:3])[BH-:4](C)[O:1]1 (two become one): broken B4–H5; formed O1–B4, C2–B4, N3–H5; energy change -25 ± 1 kcal/mol   barrier 26 ± 1 kcal/mol

C[BH2:5].N#CCC[C:1](=[O:2])[S:3][CH3:4] → C[BH2-:5]/[O+:2]=[CH:1]/CCC#N.[S:3]=[CH2:4] (exchange): broken C1–S3, C4–H6; formed C1–H6, O2–B5; energy change 27 ± 1 kcal/mol   barrier 118 ± 1 kcal/mol

C=C[C:3]#[C:4]C=O.C=N[S:1][N:2](C)C → C=C/[C:3]([S:1]N=C)=[C:4](\C=O)[N:2](C)C (two become one): broken S1–N2; formed S1–C3, N2–C4; energy change -38 ± 1 kcal/mol   barrier 41 ± 2 kcal/mol

CSC(=O)C[c:1]1cc[cH:2]o1.c1c[cH:3][cH:4][nH]1 → CSC(=O)C[C@@:1]12C=C[C@@H:2](O1)[C@@H:4]1NC=C[C@H:3]21 ([4+2] cycloaddition): formed C1–C3, C2–C4; energy change 10 ± 1 kcal/mol   barrier 37 ± 1 kcal/mol

CSC(=O)C[c:1]1occ[cH:2]1.c1c[nH:4]c[cH:3]1 → CSC(=O)C[C@@:1]1([C@H:3]2C=C[N:4]=C2)OC=C[CH2:2]1 (addition): broken N4–H5; formed C1–C3, C2–H5; energy change 10 ± 1 kcal/mol   barrier 56 ± 1 kcal/mol

CC1(C)C[CH:2]([O:1]C)[NH:3]1 → CC1(C)C[CH:2]=[N:3]1.C[OH:1] (loss of methanol): broken O1–C2, N3–H4; formed O1–H4; energy change 18 ± 1 kcal/mol   barrier 57 ± 1 kcal/mol

CO[CH:1]1[CH2:2][C:3](C)(C)[NH:4]1 → CO[CH:1]=[NH:4].C[C:3](C)=[CH2:2] (retro-[2+2] cycloaddition): broken C1–C2, C3–N4; energy change 5 ± 1 kcal/mol   barrier 63 ± 2 kcal/mol

CO[CH:1]1[CH2:2][C:3](C)(C)[NH:4]1 → CO[CH:1]=[CH2:2].C[C:3](C)=[NH:4] (retro-[2+2] cycloaddition): broken C1–N4, C2–C3; energy change 12 ± 1 kcal/mol   barrier 64 ± 2 kcal/mol

C=C=C[C:1]1=C(Cl)[N:2]([CH2:3][CH3:4])CO1 → C=C=C[CH:1]1OC[N:2]=C1Cl.[CH2:3]=[CH2:4] (loss of ethylene): broken N2–C3, C4–H5; formed C1–H5; energy change 14 ± 1 kcal/mol   barrier 53 ± 1 kcal/mol

C=C=C[C:1]1=C(Cl)N(CC)[CH2:2]O1 → C=C=C[CH:1]1O[CH:2]=[N+](CC)[C-]1Cl (hydrogen shift): broken C2–H3; formed C1–H3; energy change 30 ± 1 kcal/mol   barrier 63 ± 1 kcal/mol

C=C=CC1=[C:1]([Cl:2])N(CC)[CH2:3]O1 → C=C=Cc1o[cH:3][n+](CC)[cH:1]1.[Cl-:2] (loss of chloride): broken C1–Cl2, C3–H4; formed C1–H4; energy change -2 ± 1 kcal/mol   barrier 70 ± 1 kcal/mol

C=C=CC1=C(Cl)[N:1]([CH2:2]C)[CH2:3][O:4]1 → C=C=CC(/C(Cl)=[N:1]\[CH2:3][CH2:2]C)=[O:4] (rearrangement): broken N1–C2, C3–O4; formed C2–C3; energy change -13 ± 1 kcal/mol   barrier 75 ± 1 kcal/mol

C=C=[CH:1][C:2]1=C(Cl)N(CC)C[O:3]1 → C=C=[C:1]=[C:2]=C(Cl)N(CC)C[OH:3] (rearrangement): broken C1–H4, C2–O3; formed O3–H4; energy change 23 ± 1 kcal/mol   barrier 85 ± 1 kcal/mol